Easiest reactions found, calculated (gas phase, electronic energies; relative to separate molecules; machine-learned potential, ±3 kJ/mol)

reaction, barrier, reaction energy (kJ/mol)
CC1(C)N=N1.N#CC1BN1 >> CC1(C)N=[N+]1[BH-]1NC1C#N  -6  -63
CC1(C)N=N1.N#CC1BN1 >> CC1(C)NN1N=C=C1BN1  232  167